Calculated reaction energies (gas phase, no zero-point energy; relative to separate molecules; closed-shell steps only)

BC[SiH](CN)C1=C(C)CSC1

| product | reaction energy (kcal/mol) | kind |
|---|---|---|
| C[C@]12BC[Si@@H](CN)[C@@H]1CSC2 | -10.7 ± 0.8 |  |
| C=C1CSCC1(BC)[SiH2]CN | 6.0 ± 0.8 |  |
| BC[SiH](CN)C(=C)/C(C)=C\S | 20.1 ± 0.8 |  |
| BC[Si@H](CN)[C@@]1(C)C=CSC1 | 3.8 ± 0.8 |  |


COC1=CCC=C(C)C1C

| product | reaction energy (kcal/mol) | kind |
|---|---|---|
| CC1=CC[C@H](C)C(=O)[C@H]1C | -19.9 ± 0.4 | [1,3] shift of a group |
| CO[C@H]1C(C)=C(C)[C@H]2C[C@@H]12 | 13.8 ± 0.4 |  |


CCO/C=C/S.OCOC1NO1

| product | reaction energy (kcal/mol) | kind |
|---|---|---|
| CCO[C@H](CS)OCO[C@H]1NO1 | -12.3 ± 0.8 | addition |
| CCOC[C@H](S)N1O[C@@H]1OCO | -17.7 ± 0.8 | addition |